Computed barriers for different R in [R]C1=CC(=O)OC1=O with dimethylborane (addition) (electronic energies, gas phase; relative to separate molecules; closed-shell steps only; lowest routes found; ±0.9 kcal/mol)

R = hydroxy: CBC.O=C1C=C(O)C(=O)O1 → CB(C)OC1=CC(O)C(=O)O1

| R | barrier (kcal/mol) | reaction energy (kcal/mol) |
|---|---|---|
| amino | 55.7 | -28.6 |
| hydroxy | 54.9 | -31.8 |
| carboxy | 55.0 | -42.1 |
| ethynyl | 55.5 | -37.5 |
| methoxy | 52.5 | -33.6 |
| methoxymethyl | 55.6 | -39.9 |
| acetyl | 52.9 | -42.3 |